Calculated reactions, lowest barriers found (gas phase, no zero-point energy; products apart, ions in contact; closed-shell steps only; from a machine-learned potential)

product, reaction energy, barrier (kcal/mol)

Reactions of C[N+](C)=CC(C=O)CN
CN(C)/C=C(\C=O)C[NH3+]	-7.3 ± 0.6	34.3 ± 0.6
CN(C)CC(C=[NH2+])C=O	+6.3 ± 0.7	45.1 ± 0.6
C/N=C/C(C=O)C[NH2+]C	-6.8 ± 0.6	73.2 ± 0.7
C[N+](C)=CC(N)/C=C\O	+4.6 ± 0.6	79.5 ± 0.7
C.C[N+]1=CC(CN)C1=O	+23.9 ± 0.6	84.7 ± 0.7
C[C@H]1C(=O)[N+](C)(C)[C@@H]1N	-3.1 ± 0.6	85.8 ± 0.6

Reactions of [BH3-]/[O+]=C/CCCl
BOCCCCl	-41.4 ± 0.4	15.3 ± 0.4
Cl.[BH3-]/[O+]=C/C=C	+15.2 ± 0.4	59.2 ± 0.4
C=C.[BH3-]/[O+]=C/Cl	+28.8 ± 0.4	68.9 ± 0.4
[BH3-][OH+]/C=C\CCl	+10.7 ± 0.4	74.7 ± 0.5

Reactions of COC(=O)C(CC=O)NN
CO[C@]1(O)OC=C[C@@H]1NN	+18.1 ± 0.7	48.5 ± 0.7
COC(=O)C(=N)CC=O.N	-13.6 ± 0.7	56.4 ± 0.7
CO[C@]1(O)NN[C@H]1CC=O	+24.9 ± 0.7	62.9 ± 0.7
CO/C([O-])=C(/CC=O)[NH2+]N	+29.4 ± 0.7	70.3 ± 0.7

Reactions of CCC(C)(O)C#CN
C=C.CC(O)=C=CN	+21.8 ± 0.6	59.2 ± 0.6
C#CN.CCC(C)=O	+11.4 ± 0.6	68.1 ± 0.6
CCC(C)(O)C=C=N	-12.3 ± 0.6	75.8 ± 0.6
CCC1(C)O/C1=C/N	+3.5 ± 0.6	78.3 ± 0.6
CC.CC(=O)C#CN	+8.4 ± 0.6	89.1 ± 0.6

Reactions of COCOCC[NH3+]
C=[NH2+].COCOC	+22.9 ± 0.5	88.9 ± 0.5

Reactions of C[C@H]1CC[C@](C)(F)ON1
C=C1CCC(C)NO1.F	+21.3 ± 0.6	55.0 ± 0.6
CC(=N)CCC(C)=O.F	-25.1 ± 0.6	61.3 ± 0.6
C=C(F)CCC(C)NO	+20.3 ± 0.6	72.1 ± 0.6
C/C(F)=C/CC(C)NO	+18.3 ± 0.6	83.7 ± 0.7

Reactions of CSC1C=C([O-])NC1=O
CSC1C=C(O)N=C1[O-]	+10.0 ± 0.6	41.3 ± 0.6
CSC1CC(=O)N=C1[O-]	-14.5 ± 0.7	65.4 ± 0.6
CSC1[C-]=C(O)NC1=O	+50.8 ± 0.6	79.1 ± 0.6

Reactions of O=C1O[C@]2(F)C[C@]12F
O=C=C(F)CC(=O)F	-24.5 ± 0.6	15.8 ± 0.6
O=C(F)C1(F)CC1=O	-10.7 ± 0.6	40.5 ± 0.6
FC1=C(F)C1.O=C=O	+6.6 ± 0.6	54.7 ± 0.6
O=C=C(F)C1(F)CO1	+12.5 ± 0.6	56.9 ± 2.1

Reactions of C1CC2=NSC2=NO1
N#CC(CC[O-])=[N+]=S	+11.0 ± 2.1	37.1 ± 2.1
C=CC1=NS/C1=N/O	-0.1 ± 0.6	69.3 ± 0.6
C1Cc2nsnc2O1	-69.9 ± 0.6	69.4 ± 2.1

Reactions of C=C(C[SiH3])C(Cl)CC
C=C(/C=C/C)C[SiH3].Cl	+14.4 ± 0.6	51.0 ± 0.6
C/C(=C\Cl)C[SiH3].C=C	+26.3 ± 0.6	61.1 ± 0.6
C[C@]1(C[SiH3])CC[C@@H]1Cl	+2.2 ± 0.6	100.8 ± 0.6
[SiH3]C[C@H]1CCC[C@H]1Cl	-14.4 ± 0.6	103.6 ± 0.6

Reactions of C[C@H]1C[C@@]1(O)C=S
C=CC/C(O)=C/S	-7.6 ± 0.5	38.9 ± 0.5
CCCC(O)=C=S	+3.5 ± 0.5	42.2 ± 2.1
CC(C)C(O)=C=S	+2.0 ± 0.5	44.1 ± 2.1
CC/C=C(/O)C=S	-12.6 ± 0.5	47.8 ± 2.1

Reactions of C=NN=C=CN
C#N.N#CCN	-43.1 ± 0.4	15.7 ± 0.4
C=NC(N)C#N	-45.0 ± 0.4	17.5 ± 2.1
CN1N=C1C=N	+11.0 ± 0.4	56.5 ± 0.4